Calculated reaction energies (gas phase, no zero-point energy; reactants and products apart; closed-shell steps only; machine-learned potential, ±0.8 kcal/mol)

From CPC(O)(F)Cl.NOCOC=O

| product | reaction energy (kcal/mol) |
|---|---|
| CP([C@@H](O)OCON)[C@@](O)(F)Cl | -2.1 |
| CP(OCOCON)C(O)(F)Cl | -13.2 |
| C=O.CP(OCON)C(O)(F)Cl | 4.4 |

---

From C=CC/N=N/N.CC(O)/C=N/N

| product | reaction energy (kcal/mol) |
|---|---|
| C=CCNN(N)[C@@H](N=N)[C@H](C)O | 8.4 |